Reactions found by calculation (electronic energies, gas phase; reactants and products apart; closed-shell steps only; machine-learned potential)

[N-]=[N+:3]=[NH:2].[N-]=[N+]=NC(=O)C[SH:1]>>N#[N:3].[N-]=[N+]=NC(=O)C[S:1][NH2:2]
broken S1–H4, N2–N3; formed S1–N2, H4–N2
Ea = 36.8 ± 0.7 kcal/mol, energy change -62.0 ± 0.7 kcal/mol

N=[N+:4]=[N-:5].O=[C:1](CS)[N:2]=[N+]=[N-:3]>>N=[N+:4]([N:3]=[N+]=[N-:2])/[N:5]=[C:1](\[O-])CS
broken C1–N2; formed C1–N5, N3–N4
Ea = 63.0 ± 0.7 kcal/mol, energy change 31.7 ± 0.7 kcal/mol

C=C(S[CH2:1]CN)/[C:2](C)=[CH:3]/C>>C=C1S[C@@H:1](CN)[C@@H:3](C)[C@@H:2]1C
broken C1–H4; formed C1–C3, C2–H4
Ea = 88.3 ± 0.7 kcal/mol, energy change -19.9 ± 0.7 kcal/mol

C=C(SC[CH2:1]N)/[C:2](C)=[CH:3]/C>>C=C1SC[C@H:1](N)[C@H:3](C)[C@H:2]1C
broken C1–H4; formed C1–C3, C2–H4
Ea = 93.9 ± 0.7 kcal/mol, energy change -19.1 ± 0.7 kcal/mol

CC1(C)CC1(N)[CH:1]1[O:2][C:3](=N)[O:4]1>>CC1(C)CC1(N)[CH:1]=[O:4].N=[C:3]=[O:2]
broken C1–O2, C3–O4
Ea = 31.7 ± 0.8 kcal/mol, energy change -9.6 ± 0.8 kcal/mol

CC1(C)CC1([NH2:1])[CH:2]1OC(=N)O1>>CC1(C)CC1([NH3+:1])[C-:2]1OC(=N)O1
broken C2–H3; formed N1–H3
Ea = 72.1 ± 0.8 kcal/mol, energy change 68.9 ± 0.8 kcal/mol

C=[C:1]1C(C)(C=O)[CH2:3][B:2]1C>>C=[CH:1]C(C)(C=O)/[CH:3]=[B:2]/C
broken C1–B2, C3–H4; formed C1–H4
Ea = 54.3 ± 0.6 kcal/mol, energy change 21.6 ± 0.7 kcal/mol

C=[C:1]1C(C)(C=[O:4])C[B:2]1[CH3:3]>>C=[CH:1]C1(C)C=[O+:4][B-:2](=[CH2:3])C1
broken C1–B2, C3–H5; formed C1–H5, B2–O4
Ea = 55.1 ± 0.7 kcal/mol, energy change 7.2 ± 0.6 kcal/mol

CS(=O)(=O)[c:1]1cnn[nH:2]1>>CS(=O)(=O)[CH:1]1C=NN=[N:2]1
broken N2–H3; formed C1–H3
Ea = 58.5 ± 0.7 kcal/mol, energy change 23.8 ± 0.6 kcal/mol

O=S(c1cnn[nH]1)([CH3:1])=[O:2]>>O=S(c1cnn[nH]1)(=[CH2:1])[OH:2]
broken C1–H3; formed O2–H3
Ea = 65.0 ± 0.6 kcal/mol, energy change 47.2 ± 0.6 kcal/mol

O=[S:2](=O)(c1cn[n:1][nH]1)[CH3:3]>>O=[S:2]([O-])c1cn[n+:1]([CH3:3])[nH]1
broken S2–C3; formed N1–C3
Ea = 83.1 ± 2.1 kcal/mol, energy change 26.1 ± 0.6 kcal/mol

C1C[CH:2]2N(O1)[O:3]2.NSC#CC=[NH:1]>>N[S+]=C=C=C[NH:1][CH:2]1CCON1[O-:3]
broken C2–O3; formed N1–C2
Ea = 27.2 ± 0.8 kcal/mol, energy change 6.3 ± 2.2 kcal/mol

C1C[CH:3]2ON2O1.NS[C:2]#CC=[NH:1]>>NS[C:2](=C=C[NH2:1])[C:3]12CCON1O2
broken C3–H4; formed N1–H4, C2–C3
Ea = 57.4 ± 0.9 kcal/mol, energy change -26.0 ± 0.8 kcal/mol

c1c[cH:5]c(-[n:2]2c[cH:1][n:4][n:3]2)s1>>C1=C[CH:5]2C(=[N:2]C=[CH:1]2)S1.[N:3]#[N:4]
broken C1–N4, N2–N3; formed C1–C5
Ea = 59.3 ± 2.1 kcal/mol, energy change -17.4 ± 0.7 kcal/mol

c1cs[c:3](-[n:1]2ccn[n:2]2)c1>>c1cs[c:3](-[n:2]2ncc[n:1]2)c1
broken N1–C3; formed N2–C3
Ea = 62.7 ± 0.7 kcal/mol, energy change -5.0 ± 0.7 kcal/mol

c1csc(-[n:3]2[cH:2][cH:1][n:5][n:4]2)c1>>[N:4]#[N:5].c1csc([NH:3][C:2]#[CH:1])c1
broken C1–N5, C2–H6, N3–N4; formed N3–H6
Ea = 93.8 ± 0.7 kcal/mol, energy change 2.0 ± 0.7 kcal/mol

c1cn(-c2c[cH:1][cH:2][s:3]2)nn1>>C(C(n1ccnn1)=[S:3])=[C:1]=[CH2:2]
broken C1–H4, C2–S3; formed C2–H4
Ea = 105.8 ± 0.7 kcal/mol, energy change 39.1 ± 0.7 kcal/mol

FC1=NC([O:2][CH3:1])=[C:3]=C1>>FC1=NC(=[O:2])[C:3]([CH3:1])=C1
broken C1–O2; formed C1–C3
Ea = 30.4 ± 2.1 kcal/mol, energy change -83.8 ± 2.1 kcal/mol

COC1=[C:2]=[CH:1]C(F)=N1>>COC1=NC(F)=[C:1]=[CH:2]1
broken C1–H3; formed C2–H3
Ea = 64.7 ± 2.1 kcal/mol, energy change -0.8 ± 2.1 kcal/mol

COC1=C=[CH:2][C:1](F)=N1>>COC1=N[CH:1](F)[C:2]#C1
broken C2–H3; formed C1–H3
Ea = 73.2 ± 2.1 kcal/mol, energy change 24.4 ± 2.1 kcal/mol